Cycloaddition, calculated (electronic energies, gas phase; relative to separate molecules; from a machine-learned potential, ±0.04 eV)

barrier in eV
- FCc1ccc(Cl)cc1.O=[O+][O-] → FC[C@]12C=CC(Cl)=C[C@H]1OOO2: 0.54
- FCCc1ccccc1.O=[O+][O-] → FCCC1=CC=C[C@H]2OOO[C@@H]12: 0.56
- FCCc1ccccc1.O=[O+][O-] → FCCC1=C[C@H]2OOO[C@H]2C=C1: 0.60
- C=[N+](C)[O-].FCc1ccccc1 → CN1C[C@H]2C(CF)=CC=C[C@H]2O1: 0.99
- C=[N+](C)[O-].N#Cc1ccc(CF)cc1 → CN1C[C@H]2C=C(C#N)C=C[C@@]2(CF)O1: 1.00
- C=[N+](C)[O-].FCOc1ccccc1 → CN1C[C@H]2C=CC(OCF)=C[C@H]2O1: 1.22